Isomers by computed energy, kJ/mol (gas phase, electronic energies; best shapes found)

OC1CCCNC1 < CNCCCC=O < CCCNCC=O < O[C-]1CCC[NH2+]C1 < C=NCCC[CH-][OH2+]
0, 56 ± 2, 57 ± 2, 339 ± 2, 399 ± 2

CCC#CC(=C=S)SN=O < CC=C=C=C(C=S)SN=O < CCC#CC(=S)C(=S)N=O < CCC1=C=C(C#[S+])S[N-]O1 < CCC1=C=C(SN=O)[C]S1 < CCC1=C=C2SN(O1)C2=S
0, 10 ± 3, 30 ± 3, 148 ± 9, 161 ± 3, 184 ± 3

CN(Br)C(=O)O < CO/C(O)=N/Br < CN(O)C(=O)Br
0, 62 ± 2, 99 ± 2

C=C(C)/C(C=C=S)=C/C#N < C=C(C)C(=C=C=S)C=C=N < C=C(C)C(=C=C=S)C1C=N1
0, 129 ± 3, 216 ± 3

CCC(C)CPC(C)=O < CCC(C)C/P=C(/C)O < CC[C@]1(C)CP[C@]1(C)O < C=C(O)PCC(C)CC
0, 28 ± 3, 36 ± 3, 49 ± 3

CC1=CO[C@H]2C=NC[C@@H]12 < C[C@@]12C=CO[C@@H]1C=NC2 < C=N[C@H]1C=C[C@]2(C)O[C@H]12 < C=N[C@H]1[C@H]2C=C(C)[C@@H]1O2
0, 4 ± 3, 119 ± 3, 208 ± 3

C=C(C)C[SiH2]/C(C)=C\C < C=C(C)C[SiH2]/C(C)=C/C < C=CC1(C)[SiH2]CC1(C)C < C=CC(=C)C(C)(C)C[SiH3]
0, 1 ± 3, 21 ± 3, 48 ± 3

CCC(C)(C)CNC(=S)S < CCC1(C)CNC(S)(S)C1 < CCC(C)(C)CN=C(S)S < CC[C@]1(C)C[NH2+][C@@]([S-])(S)C1 < C=NC(S)(S)CC(C)CC
0, 26 ± 3, 48 ± 3, 87 ± 3, 111 ± 3

CC1(CN)CSC[SiH2]O1 < CC1(CCN)O[SiH2]CS1 < C/C(=C\CN)SC[SiH2]O < C=C(CCN)SC[SiH2]O < C=C(CCN)O[SiH2]CS
0, 13 ± 3, 54 ± 3, 57 ± 3, 86 ± 3

C=CC(C(N)=C=O)=C(O)O < C/C=C(/C#CON)C(=O)O < C=CC(C#CON)=C(O)O
0, 194 ± 3, 269 ± 3